[1,2] hydrogen shift: 12 computed examples (electronic energies, gas phase; closed-shell steps only; machine-learned potential)

(barrier, reaction energy; kcal/mol)
- NN([SiH3])C#CO → N[N+]([SiH3])=C=C[O-]: 53.7 ± 0.4, -4.8 ± 0.4
- C[C@@H]1C=NO[C@@H]1CN=O → C[C@@H]1[C]NO[C@@H]1CN=O: 72.2 ± 0.6, +33.5 ± 0.6
- CC1=CC(Cl)=C=NC1 → Cc1c[nH+][c-]c(Cl)c1: 43.9 ± 0.6, -34.0 ± 0.6
- CCC1(C)N=NCC1(C)C → CCC1(C)N=[NH+][CH-]C1(C)C: 67.0 ± 0.7, +21.4 ± 0.7
- C/N=C/C(C)(C)O → C=[NH+][CH-]C(C)(C)O: 77.4 ± 0.5, +35.6 ± 0.5
- C[C@@H]1C=NS[C@H]1CSN → C[C@@H]1[C]NS[C@H]1CSN: 77.8 ± 0.6, +35.9 ± 0.6
- CN(C)C([SiH3])S → C[NH+](C)[C-]([SiH3])S: 69.6 ± 0.4, +40.3 ± 0.4
- CCN(O)C(=O)C(C)(C)O → CC[NH+]([O-])C(=O)C(C)(C)O: 50.3 ± 0.7, +21.9 ± 0.7
- C/C=N/C(C)CCl → C/C=[NH+]/[C-](C)CCl: 74.4 ± 0.5, +32.2 ± 0.5
- CC1=CNC=CN1 → C[C-]1C=NCC=[NH+]1: 74.0 ± 2.2, +15.6 ± 0.8
- CC1C=CC(C)(C)O1 → CC1=C[CH-]C(C)(C)[OH+]1: 78.1 ± 0.3, +72.6 ± 0.3
- C/C=C(\O)N/C(C)=N/S → C/C=C(\O)N/C(C)=[NH+]/[S-]: 52.0 ± 0.6, +8.4 ± 0.6